Isomers by computed energy, kcal/mol (electronic energies, gas phase; best shapes found; ±0.6 kcal/mol)

isomer,energy
C=C1CCNSB1N,0.0
C=CC(=C)B(N)SN,8.5
C=NSB(N)C(=C)C,13.6
CC12CCN1SB2N,22.9
CC12CCNSB1N2,46.2

isomer,energy
CCC/C(C)=C/C(=N)C=O,0.0
CCCC(C)=C=C(N)C=O,9.6
CCC1C(C)=C1/C(N)=C\O,36.3
CCC/C(C)=C1/C(=N)C1O,39.7